Calculated reactions, lowest barriers found (gas phase, no zero-point energy; reactants and products apart; closed-shell steps only)

reaction, barrier, reaction energy (kJ/mol)
[BH3-]C(C#[O+])C(C)C >> BC(C=O)C(C)C  35 ± 2  -65 ± 2
[BH3-]C(C#[O+])C(C)C >> CC(C)CC1=[O+][BH2-]1  93 ± 2  -63 ± 2
C=C(C)CCCCC >> C=CCC(=C)C.CC  392 ± 8  +94 ± 1
C=C(C)CCCCC >> C.C#CCCCCC  488 ± 1  +138 ± 1
CC(N)OCO >> C=O.CC(N)O  196 ± 2  +69 ± 2
CC(N)OCO >> CC=N.OCO  215 ± 2  +64 ± 2
CC(N)OCO >> C=CN.OCO  238 ± 2  +77 ± 2
CC(N)OCO >> CC(N)OC=O.[H][H]  369 ± 2  +38 ± 2
CC(N)OCO >> C.N=COCO  391 ± 9  +31 ± 2
CC(N)OCO >> CC(=N)OCO.[H][H]  400 ± 2  +73 ± 2
S=C1NCSN1 >> SC1=NSCN1  155 ± 2  +26 ± 2
S=C1NCSN1 >> SC1=NCSN1  169 ± 2  +40 ± 2
S=C1NCSN1 >> C=[NH+]C(=S)N[S-]  188 ± 2  +131 ± 2
S=C1NCSN1 >> NCSN=C=S  324 ± 2  +34 ± 2
S=C1NCSN1 >> NSCN=C=S  330 ± 2  +28 ± 2
B1OC=CO1.NC(N)C(=O)S >> NC(N)[C@]1(S)OBO[C@H]1C=O  82 ± 3  -46 ± 3
C#CON(C)C(=O)N1BCC1 >> C=C=O.C=NC(=O)N1BCC1  76 ± 3  -218 ± 3
C#CON(C)C(=O)N1BCC1 >> C#CO[N+]1(C)[BH-]2CCN2C1=O  122 ± 3  +97 ± 3
COC(C)OC(=N)N >> C=COC.NC(N)=O  185 ± 2  +17 ± 2
COC(C)OC(=N)N >> COC(C)NC(N)=O  224 ± 2  -76 ± 2
COC(C)OC(=N)N >> COC(C)O.N=C=N  251 ± 2  +95 ± 2
COC(C)OC(=N)N >> CC=O.COC(=N)N  262 ± 2  +47 ± 2
COC(C)OC(=N)N >> COC(C)O.N#CN  279 ± 2  +81 ± 2
COC(C)OC(=N)N >> COC(C)OC#N.N  291 ± 2  +108 ± 2
COC#C/C=C/ON >> NOCC=C=C1CO1  337 ± 2  +45 ± 2